Calculated reaction energies (electronic energies, gas phase)

reactant: CC1=CC(C)=C(OC=S)C1
product: CC1=CC(C)C=C1OC=S
reaction energy: 2.1 ± 0.7 kcal/mol

reactant: CC1=CC(C)=C(OC=S)C1
product: CC1=CC(OC=S)C(C)=C1
reaction energy: 0.9 ± 0.7 kcal/mol

reactant: CC1=CC(C)=C(OC=S)C1
product: CC1=C[C@]2(O[C@H]2S)C(C)=C1
reaction energy: 14.8 ± 0.7 kcal/mol

reactant: CC1=CC(C)=C(OC=S)C1
product: CC1=C/C(=[O+]\C[S-])C(C)=C1
reaction energy: 40.0 ± 2.1 kcal/mol

reactant: C[C@H]1C=C(S)S[C@H]1F
product: C[C@@H](C=C=S)[C@H](F)S
reaction energy: 21.4 ± 0.6 kcal/mol

reactant: C[C@H]1C=C(S)S[C@H]1F
product: C[C@H]1CC(=S)S[C@H]1F
reaction energy: -9.5 ± 0.6 kcal/mol

reactant: C[C@H]1C=C(S)S[C@H]1F
product: C/C(=C/C(=S)S)CF
reaction energy: 11.0 ± 0.6 kcal/mol

reactant: C[C@H]1C=C(S)S[C@H]1F
product: C/C(=C\F)CC(=S)S
reaction energy: 11.6 ± 0.6 kcal/mol

reactant: C[C@H]1C=C(S)S[C@H]1F
product: CC(F)/C=C\C(=S)S
reaction energy: 10.8 ± 0.6 kcal/mol